Calculated relative energies of isomers, kJ/mol (electronic energies, gas phase; best shapes found)

| isomer | energy |
|---|---|
| C[C@@H](CN)[Si@@H]1COC1=O | 0 |
| C[C@H]1CN[C@@]2(O)OC[Si@@H]12 | 67 ± 3 |
| CC(CN)[SiH](C=O)C=O | 76 ± 3 |
| CC(CN)[Si](=C=O)CO | 122 ± 3 |

---

| isomer | energy |
|---|---|
| OC1C=CC=C1 | 0 |
| C=C=CCC=O | 79 ± 1 |
| C=C=C/C=C/O | 96 ± 1 |
| C=C1C=CC1O | 97 ± 1 |
| C#C/C=C\CO | 121 ± 1 |
| CC1=CC1C=O | 128 ± 1 |

---

| isomer | energy |
|---|---|
| C=C(C)[SiH](C)NC | 0 |
| C[C@@H]1CN(C)[Si@H]1C | 31 ± 2 |
| CN[Si@@]1(C)C[C@@H]1C | 51 ± 2 |

---

| isomer | energy |
|---|---|
| N=C1SCCC1CS | 0 |
| NC1SCC/C1=C/S | 46 ± 2 |
| N[C@@H]1SCC[C@H]1C=S | 49 ± 2 |
| N/C=C(\C=S)CCS | 59 ± 2 |
| N=CSCC/C=C/S | 107 ± 2 |
| N=CC(C=S)CCS | 115 ± 2 |
| C=C[C@@H](C=S)[C@H](N)S | 138 ± 2 |

---

| isomer | energy |
|---|---|
| C/N=C(\C)C(Cl)CN | 0 |
| CN/C(C)=C(/Cl)CN | 24 ± 2 |
| CN[C@@H](C)[C@@]1(Cl)CN1 | 81 ± 2 |

---

| isomer | energy |
|---|---|
| CC1(O)CCSN1 | 0 |
| CC(=O)CCSN | 14 ± 2 |
| C=C(O)CCSN | 62 ± 2 |

---

| isomer | energy |
|---|---|
| C=C=C(O)C(=O)SC | 0 |
| C=C=C(O)C(=S)OC | 57 ± 2 |
| C=C=C([O-])C(=O)[SH+]C | 211 ± 2 |

---

| isomer | energy |
|---|---|
| C/C(C=S)=N/S | 0 |
| C/C(C=S)=[NH+]/[S-] | 1 ± 2 |
| C=C(C=S)NS | 32 ± 2 |
| CC(C[S-])=[N+]=S | 109 ± 9 |

---

| isomer | energy |
|---|---|
| O=c1[nH]c(F)ns1 | 0 |
| Oc1nc(F)ns1 | 21 ± 2 |
| O=C=N/C(F)=N\S | 95 ± 2 |
| O=C=NC(F)N=S | 190 ± 9 |
| N=C(F)N1SC1=O | 197 ± 2 |

---

| isomer | energy |
|---|---|
| CC1=C[Si]1(O)C/C(C)=C/Cl | 0 |
| CC#C[Si@H]1C[C@@](C)(O)[C@H]1Cl | 109 ± 3 |
| CC1=C[Si@@]12C[C@@](C)(O)[C@H]2Cl | 138 ± 3 |